Calculated reactions (electronic energies, gas phase; closed-shell steps only; machine-learned potential)

C=CS[C@@H:1]1[CH2:2][C@@H:3](C)[N:4]1C>>C/[CH:3]=[N:4]\C.C=CS[CH:1]=[CH2:2]
broken C1–N4, C2–C3
Ea = 60.0 ± 2.1 kcal/mol

C=CS[C@H:1]1[CH2:2][C@H:3](C)[N:4]1C>>C=CS/[CH:1]=[N:4]\C.C[CH:3]=[CH2:2]
broken C1–C2, C3–N4
Ea = 66.1 ± 2.1 kcal/mol

* * *

CC(=[C:1]=O)[CH:2](CO)[Cl:3]>>C/C([C:1](=O)[Cl:3])=[CH:2]/CO
broken C2–Cl3; formed C1–Cl3
Ea = 28.9 ± 0.6 kcal/mol

CC(C(Cl)C[OH:3])=[C:1]=[O:2]>>CC1=[C:1]([OH:2])[O:3]CC1Cl
broken O3–H4; formed C1–O3, O2–H4
Ea = 44.2 ± 0.6 kcal/mol

C[C:1](C(Cl)C[OH:3])=[C:2]=O>>C[C@H:1]1[C@H](Cl)C[O:3][C:2]1=O
broken O3–H4; formed C1–H4, C2–O3
Ea = 47.9 ± 0.6 kcal/mol

CC(=[C:1]=O)[CH:2](Cl)[CH2:3][OH:4]>>C/C([CH:1]=O)=[CH:2]\Cl.[CH2:3]=[O:4]
broken C2–C3, O4–H5; formed C1–H5
Ea = 60.5 ± 0.6 kcal/mol

C[C:1](C(Cl)C[OH:3])=[C:2]=O>>C[C@@H:1]1[C@H](Cl)C[O:3]1.[O+]#[C-:2]
broken C1–C2, O3–H4; formed C1–O3, C1–H4
Ea = 71.1 ± 0.6 kcal/mol

CC(=C=O)[CH:1](Cl)[CH2:2][OH:3]>>CC(=C=O)[C:1](Cl)=[CH2:2].[OH2:3]
broken C1–H4, C2–O3; formed O3–H4
Ea = 73.7 ± 0.6 kcal/mol

* * *

CO[C@H:1]1[C@@H:2]2CCN[C@H:3]12>>CO/[CH:1]=[C:3]1\NCC[CH2:2]1
broken C1–C2, C3–H4; formed C2–H4
Ea = 66.3 ± 2.1 kcal/mol

CO[C@H:1]1[C@@H:2]2CCN[C@H:3]12>>CO[CH2:1][C:3]1=[CH:2]CCN1
broken C1–C2, C3–H4; formed C1–H4
Ea = 70.8 ± 2.1 kcal/mol